Computed reactant, transition state and product (gas phase, electronic energies; machine-learned potential, ±2 kJ/mol)

CC1=NP(F)C(=O)C1 → C=C(C)/N=P\F.[C-]#[O+] (retro-[4+1] cycloaddition)

Start (Å)
C 0.6 -1.8 -0.4
C 0.2 -0.5 0.2
N -0.4 -0.4 1.4
P -0.7 1.2 1.9
F -2.3 1.1 1.9
C -0.4 1.8 0.1
O -0.9 2.8 -0.3
C 0.4 0.8 -0.6
H 1.7 -1.8 -0.6
H 0.3 -2.6 0.3
H 0.1 -1.9 -1.4
H 1.5 1.1 -0.5
H 0.1 0.7 -1.6

Saddle point (Å), 110 kJ/mol above the start
C 1.1 -1.5 -0.3
C 0.0 -0.5 0.1
N -0.2 -0.4 1.4
P -1.0 0.9 2.0
F -2.3 1.2 1.2
C 0.0 2.0 0.4
O 0.8 2.7 0.2
C -0.6 0.3 -0.9
H 2.0 -1.2 0.2
H 0.9 -2.5 0.1
H 1.2 -1.6 -1.3
H -0.1 0.3 -1.9
H -1.5 0.7 -0.8

Product (Å), +42 kJ/mol from the start
C 1.1 -1.6 -0.2
C 0.0 -0.6 -0.0
N -0.2 -0.2 1.3
P -1.2 0.5 2.2
F -2.5 1.0 1.4
C 0.4 3.0 0.4
O 1.3 3.3 -0.1
C -0.6 0.0 -1.0
H 2.0 -1.3 0.3
H 0.8 -2.5 0.3
H 1.2 -1.8 -1.2
H -0.4 -0.3 -2.1
H -1.4 0.8 -0.9

Changing bonds at start, saddle and product (Å; atoms numbered as listed): P4–C6 1.89, 2.12, 3.54; C6–C8 1.53, 2.21, 3.46